Loss of hydrogen fluoride, calculated barrier (gas phase, no zero-point energy; closed-shell steps only; ±0.5 kcal/mol)

(barrier; kcal/mol)
CCC(=S)/C=N/C(C)F>>C=C/N=C/C(=S)CC.F  55.5
CB(C(C)F)N(C)O[SiH](C)C>>C=CB(C)N(C)O[SiH](C)C.F  57.2
C[C@H]1CC=N[C@@H]1F>>CC1C=CN=C1.F  59.0
C=CC(CF)SC>>C=CC(=C)SC.F  60.7
C/C=N/CC(=O)F>>C/C=N/C=C=O.F  61.6
COC(F)[SiH2]C>>CO/C=[SiH]/C.F  64.0
CCC(F)(F)C(C)C>>CCC(F)=C(C)C.F  65.1